Loss of water: 15 computed examples (gas phase, electronic energies; closed-shell steps only; ±0.03 eV)

barrier in eV
- CC(O)(P)/C=C\N → CC(P)=C=CN.O: 3.40
- O=C1CN(O)C(=O)CO1 → O.O=C1COC(=O)C=N1: 3.00
- CC1=NCCC(C)(O)C1 → C=C1CCN=C(C)C1.O: 3.06
- CCN(O)C1(N)CCN1 → C/C=N/C1(N)CCN1.O: 2.69
- NC(O)/C=N/CCl → N=C/C=N/CCl.O: 2.45
- CCC1=C(C)COC1O → CCc1cocc1C.O: 2.68
- CC1(O)CONCO1 → C=C1CONCO1.O: 3.30
- CC(C)(O)/C=C\N → CC(C)=C=CN.O: 3.52
- COC[C@@H](C)C[C@@H](Cl)N(C)O → C/N=C(/Cl)CC(C)COC.O: 2.89
- C=C[C@@]1(N=O)C(C)=CP[C@H]1O → C=CC1(N=O)C=PC=C1C.O: 2.22
- O[C@@H]1CNC[C@]1(O)C=S → O.OC1=C(C=S)CNC1: 3.27
- COC[C@@H](C)C[C@@H](Cl)N(C)O → C/N=C(\Cl)CC(C)COC.O: 2.85
- CSNC(O)C(C)(C)N → CS/N=C/C(C)(C)N.O: 2.50
- CNC(O)(S)CO → CNC(=S)CO.O: 1.39
- C=C(F)/C(=C\NO)CC → C=C(F)C(=C=N)CC.O: 3.05